Calculated reactions, lowest barriers found (gas phase, no zero-point energy; products apart; machine-learned potential)

CC(=O)C(C)(O)N(S)S
→ C/C(O)=C(/C)O.S=NS: barrier 157 ± 3 kJ/mol, ΔE 149 ± 9 kJ/mol
→ CC(=O)C(C)(O)N([S-])[SH2+]: barrier 176 ± 3 kJ/mol, ΔE 148 ± 3 kJ/mol  ([1,3] hydrogen shift)
→ C[C@]1(O)O[C@@]1(C)N(S)S: barrier 194 ± 3 kJ/mol, ΔE 68 ± 3 kJ/mol
→ C.CC1(O)C(=O)SN1S: barrier 328 ± 3 kJ/mol, ΔE 47 ± 3 kJ/mol  (loss of methane)
→ C.CC(=O)C(=O)N(S)S: barrier 388 ± 3 kJ/mol, ΔE 25 ± 3 kJ/mol  (loss of methane)